Calculated reactions, lowest barriers found (electronic energies, gas phase; products apart; closed-shell steps only; machine-learned potential)

**O=C1NCCSC1F**

| product | barrier (kcal/mol) | reaction energy (kcal/mol) | kind |
|---|---|---|---|
| OC1=NCCSC1F | 44.2 ± 0.6 | +10.0 ± 0.6 | [1,3] hydrogen shift |
| C=CSC(F)C(=N)O | 78.2 ± 0.6 | +24.9 ± 0.6 |  |
| C=CNC(=O)C(F)S | 82.2 ± 2.1 | +12.7 ± 0.6 |  |
| O=C(C=S)NCCF | 83.3 ± 0.6 | +12.7 ± 0.6 |  |
| N=CCSC(F)C=O | 86.6 ± 0.6 | +33.5 ± 0.6 |  |
| C=NC(=O)C(F)SC | 110.6 ± 0.7 | +27.2 ± 0.6 |  |

**COC1=CCS1**

| product | barrier (kcal/mol) | reaction energy (kcal/mol) | kind |
|---|---|---|---|
| C=CC(=S)OC | 26.4 ± 0.4 | -14.7 ± 0.4 | ring opening |

**[SiH3]C/C=C/C1CO1**

| product | barrier (kcal/mol) | reaction energy (kcal/mol) | kind |
|---|---|---|---|
| O=CC/C=C/C[SiH3] | 50.1 ± 2.1 | -20.8 ± 0.5 |  |
| O=C/C=C\CC[SiH3] | 52.4 ± 0.5 | -20.7 ± 0.5 |  |
| C=C/C=C/CO[SiH3] | 52.4 ± 0.5 | -33.6 ± 0.5 |  |
| CC(=O)/C=C/C[SiH3] | 64.3 ± 2.1 | -30.3 ± 0.5 |  |
| OC/C=C/C=C\[SiH3] | 69.9 ± 0.5 | -12.1 ± 0.5 |  |
| [SiH3]C/C=C/C1[CH-][OH+]1 | 73.0 ± 0.5 | +66.0 ± 0.5 | [1,2] hydrogen shift |
| OCC=C=CC[SiH3] | 73.4 ± 0.5 | +1.8 ± 0.5 |  |

**C[C@]1(F)N[C@H]1CO**

| product | barrier (kcal/mol) | reaction energy (kcal/mol) | kind |
|---|---|---|---|
| C/C(F)=[NH+]\[CH-]CO | 47.5 ± 0.5 | +29.9 ± 0.5 | ring opening |
| CC1=NC1CO.F | 57.1 ± 0.5 | +19.0 ± 0.5 | loss of hydrogen fluoride |
| C=C(F)C(N)CO | 75.1 ± 0.5 | -7.4 ± 0.5 |  |
| C=C1NC1(C)F.O | 83.4 ± 0.5 | +22.1 ± 0.5 | loss of water |

**CC1=C(C(F)=S)C(C)C=C1**

| product | barrier (kcal/mol) | reaction energy (kcal/mol) | kind |
|---|---|---|---|
| CC1=CCC(C)=C1C(F)=S | 27.9 ± 0.7 | +1.5 ± 0.7 | [1,5] hydrogen shift |
| CC1=CC=C(C)C1C(F)=S | 34.2 ± 0.7 | +5.7 ± 0.7 | [1,5] hydrogen shift |
| CC1=CC(C)C=C1C(F)=S | 40.7 ± 0.7 | +3.4 ± 0.7 | [1,5] shift of a group |
| CC1=CC=CC1(C)C(F)=S | 50.0 ± 0.7 | +7.4 ± 0.7 | [1,5] shift of a group |
| CC1=C([C]SF)C(C)C=C1 | 57.8 ± 0.7 | +29.5 ± 0.7 | [1,2] shift of a group |

**FC/C=C/C[SiH3]**

| product | barrier (kcal/mol) | reaction energy (kcal/mol) | kind |
|---|---|---|---|
| C=CC=C.F[SiH3] | 52.1 ± 0.5 | -21.5 ± 0.4 | loss of butadiene |
| FCCC1C[SiH2]1 | 55.6 ± 0.4 | +9.7 ± 0.4 |  |
| C=C/C=C\[SiH3].F | 72.1 ± 0.4 | +9.9 ± 0.4 | loss of hydrogen fluoride |
| C=C/C=C/[SiH3].F | 73.7 ± 0.4 | +8.4 ± 0.4 | loss of hydrogen fluoride |
| F/C=C/CC[SiH3] | 76.2 ± 0.5 | +1.6 ± 0.4 | [1,3] hydrogen shift |
| C=C=CC[SiH3].F | 76.2 ± 0.5 | +23.4 ± 0.4 | loss of hydrogen fluoride |

**C=CC(C#CC)S(C)=O**

| product | barrier (kcal/mol) | reaction energy (kcal/mol) | kind |
|---|---|---|---|
| C=S=O.CC#C/C=C\C | 37.5 ± 0.7 | +12.3 ± 0.6 |  |
| C=CC(=C=[C-]C)[S+](C)O | 44.9 ± 0.6 | +19.8 ± 0.6 | [1,3] hydrogen shift |
| C=CC1(S(C)=O)C=C1C | 71.7 ± 0.6 | +15.2 ± 0.6 |  |
| C=CC1C=C(C)O[S+]1[CH2-] | 79.5 ± 0.6 | -0.7 ± 0.7 |  |
| C#C.C[C-]=C=C[S+](C)O | 89.8 ± 0.7 | +63.0 ± 0.7 | loss of acetylene |

**CON/C=C(\CS)CCO**

| product | barrier (kcal/mol) | reaction energy (kcal/mol) | kind |
|---|---|---|---|
| CO.N=CC1(CCO)CS1 | 29.6 ± 0.7 | -21.7 ± 0.7 | loss of methanol |
| C=C(CS)CNOC.C=O | 48.5 ± 0.7 | +22.2 ± 0.7 | loss of formaldehyde |
| C=C/C(=C/NOC)CS.O | 71.2 ± 0.7 | +7.7 ± 0.7 | loss of water |

**OB(O)/C=C/C[SiH3]**

| product | barrier (kcal/mol) | reaction energy (kcal/mol) | kind |
|---|---|---|---|
| C=CC([SiH3])B(O)O | 43.7 ± 0.6 | -0.9 ± 0.5 | [1,3] shift of a group |
| OB(O)CC1C[SiH2]1 | 55.5 ± 0.5 | +12.2 ± 0.5 |  |
| C=CC[SiH3].O=BO | 65.0 ± 0.5 | +26.8 ± 0.5 |  |
| OB1OC1CC[SiH3] | 70.6 ± 0.5 | +33.3 ± 0.5 |  |
| OB(O)C1CC[SiH2]1 | 78.3 ± 0.5 | -7.0 ± 0.5 |  |

**CCC1=C[C@H](C)C[C@H]1F**

| product | barrier (kcal/mol) | reaction energy (kcal/mol) | kind |
|---|---|---|---|
| CCC1=CCC(C)=C1.F | 57.7 ± 0.7 | +9.1 ± 0.6 | loss of hydrogen fluoride |

**CCC(=N)C(CC)NC**

| product | barrier (kcal/mol) | reaction energy (kcal/mol) | kind |
|---|---|---|---|
| C/C=C/NC.CCC=N | 85.7 ± 2.1 | +24.8 ± 0.6 |  |
| CC/C(N)=C(/CC)NC | 87.7 ± 0.7 | +4.8 ± 0.6 | [1,3] hydrogen shift |

**C=CCN1NCC(C)(C)O1**

| product | barrier (kcal/mol) | reaction energy (kcal/mol) | kind |
|---|---|---|---|
| C=C/C=N\NCC(C)(C)O | 40.6 ± 0.7 | -29.8 ± 0.7 |  |
| C=C/C=N/NCC(C)(C)O | 41.2 ± 0.8 | -31.6 ± 0.7 |  |
| C=CCN(O)NCC(=C)C | 67.6 ± 0.7 | +13.7 ± 0.7 |  |